[1,3] hydrogen shift, calculated reaction energy (electronic energies, gas phase; closed-shell steps only)

reaction energy in kcal/mol
- CCO[C@@](C)(Cl)[C@H](N)S → CCO[C@@](C)(Cl)[C@H]([NH3+])[S-]: 17 ± 1
- CS/N=C(\C)[SiH2]C=O → CS/N=C(C)/[SiH]=C/O: 22 ± 1
- CC(C[SiH3])N/C=C/S → CC(C[SiH3])NCC=S: 5 ± 1
- CC[C@@H]1NC[C@H]1N → CC[C-]1NCC1[NH3+]: 76 ± 1
- C/C(=C\C(C)(C)C=O)CN=O → CC(/C=N/O)=C\C(C)(C)C=O: -18 ± 1
- NC(F)C=C=O → N/C(F)=C/C=O: -4 ± 1
- O=C1BCCN1 → OC1=BCCN1: 65 ± 2
- CO/C(C/C=C/N)=N/Cl → CO/C(CCC=N)=N/Cl: -2 ± 1
- C#C[C@@](S)(N=C)[C@@](C)(N)Br → C#C[C@@]([S-])([NH+]=C)[C@@](C)(N)Br: 18 ± 1
- C/C=C(N)/C=C(/Cl)C(=O)S → C/C=C(N)/C=C(/Cl)C(O)=S: 6 ± 1
- CC(=O)C(C(C)C)C(N)(N)S → CC(=O)[C@@H](C(C)C)[C@](N)([NH3+])[S-]: 12 ± 1
- C/N=C(/N)S → C/N=C(/[NH3+])[S-]: 15 ± 1
- C=CC(C)(F)C(S)=C=O → C=CC(C)(F)C(=S)C=O: 1 ± 1
- CNC1=C=CC=C1 → CN=C1C=CC=C1: -59 ± 2
- C#CCCC(=O)OBC → C#CC/C=C(\O)OBC: 20 ± 1
- C=CC(C)/C=N/O → C=CC(C)CN=O: 16 ± 1
- C[C@@H]1CC(=O)O[C@]1(C)N → C[C@@H]1C=C(O)O[C@]1(C)N: 24 ± 1
- CC(CN)/C(CN)=N/S → C/C(CN)=C(/CN)NS: 9 ± 1
- S=C(CCl)C12CN=C(OC1)S2 → S/C(=C/Cl)C12CN=C(OC1)S2: 3 ± 2
- CN[C@@]12C[SiH2][C@@H](C1)[C@H]2C → C[NH2+][C@]12[CH-][C@H]([SiH2]C1)[C@H]2C: 70 ± 1
- COC(C(C)=O)C(N)N → C=C(O)C(OC)C(N)N: 6 ± 1
- C[C@@H](S)[C@@](C)(Cl)N=O → CC(=[SH+])C(C)(Cl)N[O-]: 27 ± 1
- CCC(=O)C/C=N/CC=N → CCC(=O)C/C=N/C=C/N: -3 ± 1
- C=C=N/N=C(\C)CN(C)C → C=C=NN/C(C)=C\N(C)C: 5 ± 1
- CC=C=C1CPC/C1=C(/O)F → C=C/C=C1/CPC/C1=C(/O)F: -11 ± 1